Computed reactions and barriers (gas phase, electronic energies; reactants and products apart; closed-shell steps only)

reactant: CS[C:1]1([CH2:2]F)/C(=C(/C)S)C[O:3]1
product: CS[C:1](/C(C[OH:3])=C(/C)S)=[CH:2]\F
bonds: broken C1–O3, C2–H4; formed O3–H4
barrier: 56 ± 1 kcal/mol
reaction energy: -6 ± 1 kcal/mol

reactant: C/C([O:1][C:2](=O)[OH:3])=[C:4](\F)Br
product: CC(=[O:1])[CH:4](F)Br.O=[C:2]=[O:3]
bonds: broken O1–C2, O3–H5; formed C4–H5
barrier: 38 ± 1 kcal/mol
reaction energy: -20 ± 1 kcal/mol

reactant: C/C(=C(\F)Br)[O:1][C:2](=O)[OH:3]
product: C/C(=C(\F)Br)[OH:1].O=[C:2]=[O:3]
bonds: broken O1–C2, O3–H4; formed O1–H4
barrier: 41 ± 1 kcal/mol
reaction energy: -8 ± 1 kcal/mol

reactant: OC([O:3]/[C:2](=C(/F)Br)[CH3:1])=[O:4]
product: FC(Br)=[C:2]=[CH2:1].OC(=[O:3])[OH:4]
bonds: broken C1–H5, C2–O3; formed O4–H5
barrier: 63 ± 1 kcal/mol
reaction energy: 30 ± 1 kcal/mol

reactant: C[C:1](N=O)([OH:2])[Br:3].NC(=O)[C:4]1=C[S:5]1
product: C[C:1](N=O)=[O:2].NC(=O)[CH:4](C=[S:5])[Br:3]
bonds: broken C1–Br3, O2–H6, C4–S5; formed Br3–C4, H6–C4
barrier: 16 ± 1 kcal/mol
reaction energy: -31 ± 2 kcal/mol